[1,3] shift of a group, calculated (gas phase, no zero-point energy; closed-shell steps only)

(barrier, reaction energy; kcal/mol)
- C#CC(F)(C#N)OOC → COOC(=C=CF)C#N: 61 ± 1, 0 ± 1
- CC1=COC1(Cl)Cl → CC1=C(Cl)OC1Cl: 58 ± 1, -3 ± 1
- C[C@@]12CO[C@@H](C1=O)C2=S → CC12COC=C1SC2=O: 18 ± 1, -20 ± 1
- C=C1C[C@@H]2C[C@H]1C=N2 → C=C1CC=N[C@@H]2C[C@H]12: 64 ± 2, +12 ± 1
- C=N[C@@](F)(C#CBr)O[C@H](C)S → C=NC(=C=C(F)Br)OC(C)S: 52 ± 1, -2 ± 1
- C=C(N)C(C)(C)C(=S)OC → C=C(N)C(C)(C)C(=O)SC: 52 ± 1, -15 ± 1
- C#CPOC → COC=C=P: 65 ± 1, +13 ± 1
- CPC(C)(C)C#CNO → CPC(C)(C)C(O)=C=N: 44 ± 2, -44 ± 1
- NC#C/C=C1\NO1 → N=C1OC1C#CN: 11 ± 2, -37 ± 1
- C[C@@H]1NC=C[C@]12CN2 → C[C@@H]1N[C@@H]2C=C1CN2: 86 ± 1, +62 ± 2
- CC/C(=C/C(F)CF)OC → CCC(=O)[C@@H](C)[C@@H](F)CF: 81 ± 1, -26 ± 1
- CC(C)(Cl)C#CN → CC(C)=C=C(N)Cl: 35 ± 1, -2 ± 1
- CP(O)C#CN → CP=C=C(N)O: 64 ± 1, +12 ± 1
- C=CC(C)(C=N)OC → COC/C=C(\C)C=N: 63 ± 1, -4 ± 1
- CSSC=N → CSNC=S: 49 ± 1, +7 ± 1